Calculated reactions, lowest barriers found (gas phase, no zero-point energy; reactants and products apart; closed-shell steps only; from a machine-learned potential)

reaction, reaction energy, barrier (kJ/mol)
C=C(N=O)C1(C)CNO1>>C=C(N=O)C(C)=O.C=N,-117 ± 3,176 ± 9
C=C(N=O)C1(C)CNO1>>C=C=NO.CC1=CNO1,+118 ± 3,235 ± 3
C=C(N=O)C1(C)CNO1>>C=C(CNO)C(=C)N=O,-20 ± 3,284 ± 3
C/C=C/N(C#CO)C=O>>CC/C=[N+](\C#C[O-])C=O,+4 ± 3,206 ± 3
C/C=C/N(C#CO)C=O>>C/C=C/N=C=C=O.C=O,+112 ± 3,384 ± 3
COCC#CCSC>>C=C=CCOC.C=S,+108 ± 2,182 ± 2
COCC#CCSC>>C=C=CCSC.C=O,+32 ± 2,205 ± 2
COCC#CCSC>>C=C=C(COC)SC,-7 ± 2,240 ± 2
COCC#CCSC>>C=C=C=CSC.CO,+77 ± 2,295 ± 2
FC(F)C#CCC1CO1>>C=C=C(CC=O)C(F)F,-109 ± 3,229 ± 3
FC(F)C#CCC1CO1>>OC/C=C/C#CC(F)F,-50 ± 3,246 ± 3
FC(F)C#CCC1CO1>>CC(=O)CC#CC(F)F,-117 ± 3,258 ± 9
FC(F)C#CCC1CO1>>O=CCCC#CC(F)F,-88 ± 3,264 ± 9
FC(F)C#CCC1CO1>>FC=C=C(F)CC1CO1,+32 ± 3,273 ± 3
FC(F)C#CCC1CO1>>F.FC=C=C=CC1CO1,+107 ± 3,308 ± 3
C/N=C(\C)ON.N=C(O)OC=S>>C/N=C(\C)ON.NC(=O)OC=S,-86 ± 4,47 ± 4
CNOC1(O)OP1>>CNO/C(O)=[PH+]\[O-],+15 ± 2,73 ± 2
CNOC1(O)OP1>>CNOC(=O)OP,-125 ± 2,117 ± 2
CNOC1(O)OP1>>CNPOC(=O)O,-369 ± 2,158 ± 9
CNOC1(O)OP1>>CNOC(=O)PO,-136 ± 2,261 ± 9
C=C(N)OC=N.OC1CNCO1>>C[C@@](N)(OC=N)N1CO[C@@H](O)C1,-102 ± 4,232 ± 4
NC(=O)CC#CC1CO1>>N=C(O)CC#CC1CO1,+51 ± 3,198 ± 3
NC(=O)CC#CC1CO1>>N/C(O)=C\C#CC1CO1,+72 ± 3,255 ± 3
NC(=O)CC#CC1CO1>>NC(=O)C=C=C=CCO,-27 ± 3,260 ± 3
NC(=O)CC#CC1CO1>>CC(=O)C#CCC(N)=O,-120 ± 3,269 ± 9
NC(=O)CC#CC1CO1>>NC(=O)CC#CCC=O,-107 ± 3,295 ± 9
NC(=O)CC#CC1CO1>>NC(=O)CC=C=CC=O,-109 ± 3,363 ± 3
NC(=O)CC#CC1CO1>>CC#CC1CO1.N=C=O,+66 ± 3,363 ± 3
CC(C)(C)NN>>C=C(C)C.NN,+88 ± 2,298 ± 2
CC(C)(C)NN>>C.CC(C)=[NH+][NH-],+120 ± 2,298 ± 2
CS(=O)C#CCCCl>>C[S+](O)C#C[CH-]CCl,+107 ± 2,160 ± 2
CS(=O)C#CCCCl>>[CH2-][S+](O)C#CCCCl,+126 ± 2,215 ± 2
CS(=O)C#CCCCl>>C[S+](O)/[C-]=C1/CC1Cl,+159 ± 2,247 ± 2
CS(=O)C#CCCCl>>C=CC#CS(C)=O.Cl,+71 ± 2,262 ± 2
CO/C(C)=C(\O)C#N>>C=C(OC)C(O)=C=N,+129 ± 2,301 ± 2
CO/C(C)=C(\O)C#N>>COC(C)C(=O)C#N,-2 ± 2,308 ± 2
CO/C(C)=C(\O)C#N>>CO/C(C)=C(\[O-])C#[NH+],+191 ± 2,337 ± 9
CO/C(C)=C(\O)C#N>>C=C=C(O)C#N.CO,+164 ± 2,357 ± 3
CC1=C(F)C=C=C1O>>CC1=C(F)C=CC1=O,-294 ± 9,47 ± 9
CC1=C(F)C=C=C1O>>CC1=C=C(O)C=C1F,-7 ± 9,218 ± 9
CC1=C(F)C=C=C1O>>CC1=C(O)C=C=C1F,+5 ± 9,252 ± 9
CC1=C(F)C=C=C1O>>C=C1C(O)=CC=C1F,-249 ± 9,271 ± 9